Loss of formaldehyde, calculated (gas phase, electronic energies; products apart; machine-learned potential, ±3 kJ/mol)

barrier, reaction energy in kJ/mol
- CCOC(C=S)CO → C=O.CCO/C=C/S: 150, +80
- C=C(C#CCOC)NC → C=C=CC(=C)NC.C=O: 213, +25
- COC(O)(F)C#CN → C=O.NC=C=C(O)F: 218, +83
- CCC(=C=C(C)N)N(C)CO → C=O.CCC(=C=C(C)N)NC: 179, +81
- CC#CC(COC)OC → C=O.CC=C=CCOC: 207, +44
- COC(Cl)(SC)C(=S)CO → C=O.CS/C(Cl)=C(/S)CO: 191, +56
- C=C(COC)COC#N → C=C(C)COC#N.C=O: 210, +33